Calculated reactions, lowest barriers found (gas phase, no zero-point energy; products apart; closed-shell steps only; from a machine-learned potential)

**O=C=CC1(S)C=NCC1**
1. [O+]#CCC1([S-])C=NCC1; barrier 182 ± 3 kJ/mol, ΔE +143 ± 9 kJ/mol  ([1,3] hydrogen shift)
2. O=C=CC1=CN=CC1.S; barrier 183 ± 3 kJ/mol, ΔE +49 ± 3 kJ/mol  (loss of hydrogen sulfide)
3. O=C1CC2(C=NCC2)S1; barrier 193 ± 3 kJ/mol, ΔE -85 ± 3 kJ/mol
4. O=C[C@H]1[C@H]2N=CC[C@@]12S; barrier 208 ± 3 kJ/mol, ΔE +19 ± 3 kJ/mol
5. O=C=C[C@]12CCN[C@H]1S2; barrier 235 ± 3 kJ/mol, ΔE -7 ± 3 kJ/mol
6. C=C=O.SC1=CN=CC1; barrier 260 ± 3 kJ/mol, ΔE +72 ± 3 kJ/mol  (loss of ketene)
7. OC1=CC2(C=NCC2)S1; barrier 282 ± 3 kJ/mol, ΔE +12 ± 3 kJ/mol
8. CC/N=C\C(=S)C=C=O; barrier 318 ± 3 kJ/mol, ΔE +40 ± 3 kJ/mol


**CCC#CC(=O)NCC**
1. CC=N.CCC=C=C=O; barrier 249 ± 3 kJ/mol, ΔE +153 ± 3 kJ/mol
2. C/C=[NH+]/C([O-])=C=CCC; barrier 254 ± 3 kJ/mol, ΔE +160 ± 3 kJ/mol  ([1,5] hydrogen shift)
3. C=C.CCC#CC(=N)O; barrier 265 ± 3 kJ/mol, ΔE +140 ± 3 kJ/mol  (loss of ethylene)
4. C#CCC.CCN=C=O; barrier 303 ± 3 kJ/mol, ΔE +76 ± 3 kJ/mol
5. C=C.CCC#CC(N)=O; barrier 367 ± 3 kJ/mol, ΔE +94 ± 3 kJ/mol  (loss of ethylene)


**C=C(C)N1C=CCCC1=O**
1. C=C(C)[N+]1=CCCC=C1[O-]; barrier 271 ± 3 kJ/mol, ΔE +169 ± 3 kJ/mol  (hydrogen shift)
2. C=C(C)/N=C/CCC=C=O; barrier 281 ± 3 kJ/mol, ΔE +134 ± 3 kJ/mol
3. C=C=C.OC1=NC=CCC1; barrier 284 ± 3 kJ/mol, ΔE +189 ± 3 kJ/mol
4. C=C(C)/N=C/C=C\CC=O; barrier 301 ± 3 kJ/mol, ΔE +131 ± 3 kJ/mol
5. CC(C)=N/C=C\CC=C=O; barrier 333 ± 3 kJ/mol, ΔE +128 ± 3 kJ/mol
6. C=C=C.O=C1CCCC=N1; barrier 343 ± 3 kJ/mol, ΔE +187 ± 3 kJ/mol
7. C=C1COC2CCC=CN12; barrier 389 ± 3 kJ/mol, ΔE +65 ± 3 kJ/mol


**CC(=O)OC(=O)CC#N**
1. CC(=O)O.N#CC=C=O; barrier 141 ± 3 kJ/mol, ΔE +97 ± 3 kJ/mol  (loss of acetic acid)
2. C=C=O.N#CCC(=O)O; barrier 162 ± 3 kJ/mol, ΔE +112 ± 3 kJ/mol  (loss of ketene)
3. CC(=O)O/C(O)=C\C#N; barrier 281 ± 3 kJ/mol, ΔE +45 ± 3 kJ/mol  ([1,3] hydrogen shift)
4. C=C(O)OC(=O)CC#N; barrier 327 ± 3 kJ/mol, ΔE +87 ± 3 kJ/mol  ([1,3] hydrogen shift)